Substituent effects on [R]CC(N)=O with hydrogen chloride (addition), calculated (gas phase, no zero-point energy; relative to separate molecules; lowest routes found; machine-learned potential, ±0.5 kcal/mol)

R = allyl: C=CCCC(N)=O.Cl → C=CCCC(N)(O)Cl

| R | barrier relative to R = H (kcal/mol) | reaction energy (kcal/mol) |
|---|---|---|
| mercapto | -4.1 | 3.1 |
| 4-pyridyl | -2.2 | 3.6 |
| amino | -0.3 | 3.1 |
| H | 0.0 | 3.9 |
| 2-oxopropyl | 1.1 | 6.3 |
| hydroxymethyl | 1.4 | 7.3 |
| allyl | 1.5 | 6.4 |
| 2-hydroxyethyl | 3.6 | 7.3 |
(R = H: 13.6 kcal/mol)